[4+2] cycloaddition, calculated reaction energy (electronic energies, gas phase; relative to separate molecules; closed-shell steps only; from a machine-learned potential, ±4 kJ/mol)

(reaction energy; kJ/mol)
- C=COC.CC(=O)O/C=C\C#N → CO[C@@H]1C[C@H](OC(C)=O)C=C=N1: 54
- N#C/C=C\N.c1ccoc1 → N[C@@H]1C=C=N[C@H]2OC=C[C@@H]12: 165
- C=CN(C)C.N#C/C=C/C=O → CN(C)[C@@H]1CN=C=C[C@@H]1C=O: 104
- C#C/C=C/C#N.C=C/C=C/OC → CO/C=C/[C@@H]1CC=C=C[C@@H]1C#N: -52
- C=CC=C.N#C/C=C/c1cccs1 → N#C[C@@H]1CC=CC[C@H]1c1cccs1: -166
- C=P.N#C/C=C/c1ccc(F)cc1 → Fc1ccc(C2C=C=NPC2)cc1: 4
- N#C/C=C/CCl.Oc1ccccc1 → O[C@]12C=C[C@H](C=C1)C(/C=C/CCl)=N2: 82
- C1=CCC=C1.N#C/C=C/CC#N → N#C/C=C/CC1=N[C@@H]2C=C[C@H]1C2: -18
- N#C/C=C\Br.Oc1ccccc1 → OC1=CC=C[C@@H]2[C@H](Br)C=C=N[C@H]12: 198
- N#C/C=C\C(F)F.c1ccncc1 → FC(F)[C@@H]1C=C=N[C@H]2C=CC=N[C@H]21: 185
- C#N.N#C/C=C/c1ccco1 → N#C[C@@H]1C=C2OC=C[C@@H]2C=N1: 11
- N#C/C=C/CC#N.c1ccoc1 → N#CC[C@@H]1C=C=N[C@@H]2C=CO[C@H]12: 121
- N#C/C=C/Br.c1cc[nH]c1 → Br[C@@H]1C=C=N[C@@H]2NC=C[C@H]12: 147
- N#C/C=C\N.Nc1ccccc1 → NC1=C[C@@H]2N=C=C[C@H](N)[C@@H]2C=C1: 251
- N#C/C=C\C#N.c1ccncc1 → N#C[C@@H]1C=C=N[C@H]2C=NC=C[C@@H]12: 205
- C=P.CO/C=C/C#N → COC1C=C=NPC1: 12
- C=CC=C.CC(=O)/C=C\C#N → CC(=O)[C@@H]1CC=CC[C@@H]1C#N: -186
- C=C/C=C/OC.N#C/C=C/C1CO1 → CO[C@@H]1C=CCC(/C=C/[C@@H]2CO2)=N1: -100
- C=C(C)/C=C\C#N.C=CO → C=C(C)[C@@H]1C=C=NC[C@@H]1O: 96
- C=CC#N.C=CO → OC1CCC=C=N1: 57
- C=CC=C.CC#C/C=C/C#N → C=C[C@@H]1C[C@H](C#N)C=C=C1C: -46
- CC#CC1=NC1.N#CON1CC1 → CC1=C=C2CN2C(ON2CC2)=N1: -29
- C/C=C\C#N.C=C/C=C\OC → C=C[C@@H]1[C@H](C)C=C=N[C@@H]1OC: 90
- C#N.C/C=C\C#N → CC1C=C=NC=N1: 137
- C=COC.N#C/C=C\S → CO[C@@H]1CN=C=C[C@H]1S: 99